Easiest reactions found, calculated (electronic energies, gas phase; reactants and products apart; closed-shell steps only)

C/C(S)=N/N.CC1(O)CNN1
- C[C@@](S)(NN)O[C@]1(C)CNN1: activation energy 156 ± 3 kJ/mol; energy change 15 ± 3 kJ/mol

CC1(O)SCS1.S=C1CC1CBr
- CC1(OS[C@@H]2C[C@H]2CBr)SCS1: activation energy 217 ± 4 kJ/mol; energy change -60 ± 4 kJ/mol
- C[C@@H](CBr)C(=S)[C@H]1S[C@@](C)(O)S1: activation energy 218 ± 4 kJ/mol; energy change -164 ± 4 kJ/mol

CO[C@@](C)(N)[C@H]1C[C@H]1Cl
- CC(=N)[C@H]1C[C@H]1Cl.CO: activation energy 235 ± 3 kJ/mol; energy change 55 ± 3 kJ/mol

O=CO.OC(Cl)CCCl
- OC(O)OC(Cl)CCCl: activation energy 169 ± 3 kJ/mol; energy change 3 ± 3 kJ/mol
- O.O=COC(Cl)CCCl: activation energy 188 ± 3 kJ/mol; energy change 10 ± 3 kJ/mol

C=C(O)C(=O)PC
- CPC1(O)CC1=O: activation energy 177 ± 2 kJ/mol; energy change 140 ± 2 kJ/mol
- C=C1O[PH2](C)C1=O: activation energy 192 ± 2 kJ/mol; energy change 96 ± 2 kJ/mol
- C=C(O)/C(O)=P\C: activation energy 226 ± 2 kJ/mol; energy change 60 ± 2 kJ/mol
- C=C=O.CP.[C-]#[O+]: activation energy 256 ± 2 kJ/mol; energy change 112 ± 2 kJ/mol
- C=P.CC(O)=C=O: activation energy 264 ± 2 kJ/mol; energy change 207 ± 2 kJ/mol
- CP1CC(O)C1=O: activation energy 284 ± 9 kJ/mol; energy change 8 ± 2 kJ/mol
- CPC(=O)C(C)=O: activation energy 284 ± 2 kJ/mol; energy change -20 ± 2 kJ/mol
- C=[PH]=C(O)C(=C)O: activation energy 310 ± 9 kJ/mol; energy change 241 ± 9 kJ/mol
- C=C=O.CPC=O: activation energy 440 ± 2 kJ/mol; energy change 110 ± 2 kJ/mol

C/C=C(\C=C\NC)CCC
- CCCC1=C[C@@H](NC)[C@H]1C: activation energy 174 ± 3 kJ/mol; energy change 56 ± 3 kJ/mol
- C/C=C(\C/C=N/C)CCC: activation energy 269 ± 3 kJ/mol; energy change 2 ± 3 kJ/mol